Computed reactions, easiest found (gas phase, electronic energies; products in contact; ±0.3 kcal/mol)

Reactant: [OH+]=C/C=C/C1CCC1
Product: C=C.C=C/C=C/C=[OH+]
Barrier: 37.8 kcal/mol
Reaction energy: 19.4 kcal/mol

Reactant: [OH+]=C/C=C/C1CCC1
Product: [OH2+]/C=C\[C@@H]1[C@H]2CC[C@@H]12
Barrier: 39.7 kcal/mol
Reaction energy: 37.0 kcal/mol